Computed reactions, easiest found (gas phase, electronic energies; products apart)

Reactions of CC1SCSS1
  C[CH-][S+]1CSS1   reaction energy 1.94 ± 0.02 eV   barrier 2.33 ± 0.09 eV
  C=CSSCS   reaction energy 0.81 ± 0.02 eV   barrier 2.69 ± 0.09 eV
  C=S.CC1SS1   reaction energy 1.75 ± 0.02 eV   barrier 2.85 ± 0.09 eV
  CC(S)SC=S   reaction energy 0.76 ± 0.02 eV   barrier 2.95 ± 0.02 eV
  CC(=S)SCS   reaction energy 0.48 ± 0.02 eV   barrier 3.00 ± 0.09 eV

---

Reactions of NC(=O)/C=C\CO
  N/C(O)=C/C=C/O   reaction energy 0.81 ± 0.02 eV   barrier 1.74 ± 0.02 eV
  N/C(O)=C/C1CO1   reaction energy 1.31 ± 0.02 eV   barrier 1.75 ± 0.02 eV
  N=C(O)/C=C\CO   reaction energy 0.60 ± 0.02 eV   barrier 2.05 ± 0.02 eV
  NC(O)=C=CCO   reaction energy 1.75 ± 0.02 eV   barrier 2.90 ± 0.02 eV
  NC(=O)CC1CO1   reaction energy 0.45 ± 0.02 eV   barrier 3.03 ± 0.02 eV
  C=C=CC(N)=O.O   reaction energy 0.98 ± 0.02 eV   barrier 3.21 ± 0.02 eV

---

Reactions of CS(=O)/C=C/CO
  C[S+](O)[CH-]C1CO1   reaction energy 1.57 ± 0.02 eV   barrier 2.02 ± 0.02 eV
  C[S+](O)/[C-]=C/CO   reaction energy 1.58 ± 0.02 eV   barrier 2.19 ± 0.02 eV
  [CH2-][S+](O)/C=C/CO   reaction energy 1.32 ± 0.02 eV   barrier 2.19 ± 0.02 eV
  C[S+](O)/C=C/[CH-]O   reaction energy 0.87 ± 0.02 eV   barrier 2.53 ± 0.02 eV
  C=S(=O)=CCCO   reaction energy 1.95 ± 0.02 eV   barrier 3.23 ± 0.02 eV
  C=C=CS(C)=O.O   reaction energy 1.04 ± 0.02 eV   barrier 3.43 ± 0.02 eV
  C=CCO.C=S=O   reaction energy 0.75 ± 0.02 eV   barrier 3.47 ± 0.09 eV

---

Reactions of CC(=C=N)SC(C)N
  CC(S)=C=N.CC=N   reaction energy 0.95 ± 0.02 eV   barrier 1.61 ± 0.02 eV
  CC(=S)C=N.CC=N   reaction energy 0.42 ± 0.02 eV   barrier 1.78 ± 0.03 eV
  C=CN.CC(=S)C=N   reaction energy 0.55 ± 0.02 eV   barrier 2.08 ± 0.03 eV
  C[C@@H](N)S[C@]1(C)C=N1   reaction energy 0.76 ± 0.02 eV   barrier 2.84 ± 0.03 eV